Isomers, calculated energies in kcal/mol (gas phase, electronic energies; best shapes found; machine-learned potential, ±0.6 kcal/mol)

CC1=C(C#N)C(O)O1 < C=C(O)C(=C=N)C=O < C=C(C=C=N)OC=O < C=C(C#CN)OC=O < C=C1OC(O)C1=C=N
0, 5, 6, 20, 26

CC(=O)C/N=C(/C)CN < CC(=O)CN1CC1CN < C=C(O)CN1CC1CN < C/C(O)=C\N1CC1CN
0, 17, 27, 29